Calculated relative energies of isomers, kJ/mol (gas phase, electronic energies; best shapes found; ±3 kJ/mol)

isomer,energy
CC(=O)NCOO,0
CC1(O)NCOO1,29
C/C(O)=N\COO,53
C=C(O)NCOO,97

---

isomer,energy
NCCC(=O)CC=O,0
NCC/C(O)=C\C=O,3
NCCC(=O)/C=C/O,11
NC/C=C(\O)CC=O,21
NC/C=C1/CC(O)O1,93

---

isomer,energy
CC(=S)C(=O)C(C)CC=N,0
C=NCC(C)C(=O)C(C)=S,40
CC(=S)C(=O)[C@H](C)[C@@H]1CN1,74
CC(=S)/C(O)=C(\C)C1CN1,94

---

isomer,energy
C[C@H]1CC[C@@H](O)[SiH2]C1=S,0
C[C@H](C=S)CC[C@H]1O[SiH2]1,53
CCCCC1OC(=S)[SiH2]1,63
C/C=C/CC(O)[SiH2]C=S,92

---

isomer,energy
C[C@@H](C(=S)NN)[C@@H](O)Cl,0
C[C@@H](/C(S)=N\N)[C@@H](O)Cl,51
C[C@H]([C@@H](O)Cl)[C@H](S)N=N,81
C[C@H]([C@@H](O)Cl)[C@@H]1SN1N,116

---

isomer,energy
CC(C)(C)O/[N+](O)=C/C=C/F,0
CC(C)(C)O[N+](=O)/C=C\CF,40
CC(C)CO[N+](=O)/C=C\CF,65